Isomers, calculated energies in kJ/mol (gas phase, no zero-point energy; best shapes found; machine-learned potential)

O/C=N/CC/C=N/S  0
OCN1CC/C1=N\S  33 ± 9
C1CN2COSNC12  69 ± 9
OCN1CCC1N=S  153 ± 9

---

C=C(N)/C(C=O)=C/N  0
N=C1C[C@H](C=O)[C@@H]1N  75 ± 2
N=C1C/C(=C/O)C1N  101 ± 2
N[C@H]1[C@@]2(C=O)C[C@@]12N  174 ± 2
NC1(C=[NH2+])C/C1=C/[O-]  276 ± 2